Computed reactions and their energies (gas phase, electronic energies; reactants and products apart)

reaction, reaction energy (kcal/mol)
CC1(/C=N\O)C=C(CO)C1>>C=C(/C=C(C)/C=N\O)CO  -8.0 ± 0.7
CC1(/C=N\O)C=C(CO)C1>>CC1(/C=[NH+]\[O-])C=C(CO)C1  8.9 ± 0.7
CC1(/C=N\O)C=C(CO)C1>>CC(=C\N=O)/C=C(\C)CO  1.0 ± 0.8
CC1(/C=N\O)C=C(CO)C1>>C=C(CO)C/C(C)=C/N=O  3.2 ± 0.7
CC1(/C=N\O)C=C(CO)C1>>CC1([C]NO)C=C(CO)C1  40.8 ± 0.7
CC1(/C=N\O)C=C(CO)C1>>C.O=N/C=C1\C=C(CO)C1  29.9 ± 2.1
NC(=S)C(O)=C=C(S)CO>>NC(=S)/C(O)=C\C(=S)CO  -15.3 ± 0.7
NC(=S)C(O)=C=C(S)CO>>NC(=S)/C(O)=C/C(=S)CO  -24.9 ± 0.7
NC(=S)C(O)=C=C(S)CO>>NC(=S)C(=O)/C=C(/S)CO  -23.3 ± 0.7
NC(=S)C(O)=C=C(S)CO>>N=C(S)C(O)=C=C(S)CO  13.1 ± 0.7
NC(=S)C(O)=C=C(S)CO>>N/C(SS)=C(\O)C#CCO  16.4 ± 0.7
Brc1ccccn1.C#N>>BrC1=N[C@H]2C=C[C@@H]1C=N2  15.4 ± 0.7
Brc1ccccn1.C#N>>BrC1=N[C@H]2C=C[C@@H]1N=C2  15.8 ± 0.7
Brc1ccccn1.C#N>>Br[C@]12C=C[C@H](C=N1)N=C2  17.9 ± 0.7
Brc1ccccn1.C#N>>N=Cc1cccc(Br)n1  -13.1 ± 0.6
C1=CCC=C1.NCc1ccccn1>>NCC1=C[C@H]2[C@@H](C=N1)[C@H]1C=C[C@@H]2C1  3.5 ± 0.9
C1=CCC=C1.NCc1ccccn1>>C1=CCC(NCc2ccccn2)C1  -13.6 ± 0.9